Loss of ethane: 6 computed examples (gas phase, no zero-point energy; products apart; closed-shell steps only)

(reaction energy, barrier; kcal/mol)
- CCC(O)(O)C(C)=C=O → CC.CC(=C=O)C(=O)O: -6.0 ± 0.4, 78.7 ± 0.4
- CCC1C(C)=C1O → CC.CC1=CC1=O: 2.9 ± 0.3, 78.8 ± 0.3
- CC/C(O)=C(/Cl)C=O → CC.O=C=C(Cl)C=O: 27.5 ± 0.6, 90.0 ± 0.6
- CC/C(O)=C(\C)BOC=N → CC.CC(BOC=N)=C=O: 12.4 ± 0.7, 91.9 ± 0.7
- CCC(O)C(=O)SC → CC.CSC(=O)C=O: 20.6 ± 0.6, 93.4 ± 0.6
- CCC(=N)NN → CC.N=C=NN: 29.3 ± 0.4, 95.9 ± 0.4